Isomers by computed energy, kJ/mol (gas phase, electronic energies; best shapes found; ±3 kJ/mol)

| isomer | energy |
|---|---|
| C[C@]1(Cl)CCC(=S)[C@@]1(F)Cl | 0 |
| C[C@]1(Cl)CC[C@@]1(F)C(=S)Cl | 68 |
| C/C(Cl)=C\C/C(F)=C(\S)Cl | 89 |
| C=C(Cl)CC/C(F)=C(/S)Cl | 90 |

| isomer | energy |
|---|---|
| CC1=C(CCC=O)CO1 | 0 |
| C=COC(=C)C(=C)CO | 22 |
| C=COC1(C)OCC1=C | 43 |